Easiest reactions found, calculated (gas phase, electronic energies; relative to separate molecules; products apart, ions in contact; closed-shell steps only)

reaction, barrier, reaction energy (kcal/mol)
O=c1ooc(S)c1Cl.OC/C=C(/O)F>>O=C(F)[C@H](CO)[C@@]1(O)OOC(S)=C1Cl,16 ± 1,-21 ± 1
O=c1ooc(S)c1Cl.OC/C=C(/O)F>>O=C(F)[C@H](CO)[C@]1(S)OOC(=O)[C@H]1Cl,29 ± 1,-35 ± 1
O=c1ooc(S)c1Cl.OC/C=C(/O)F>>O=C1OO[C@H](S)[C@@]1(Cl)[C@](O)(F)/C=C/O,40 ± 1,-24 ± 1
CC1=C[C@H]2CO[C@@H]12>>CC1=COCC=C1,38 ± 2,-34 ± 1
CC1=C[C@H]2CO[C@@H]12>>C=C/C=C(/C)C=O,48 ± 1,-34 ± 1
CC1=C[C@H]2CO[C@@H]12>>C=O.CC1=CC=C1,54 ± 1,44 ± 1
CC1=C[C@H]2CO[C@@H]12>>CC1=CC(C=O)C1,54 ± 1,-23 ± 1
C=C1OCCC1(S)C#N>>C[C@]12OCC[C@@]1(C#N)S2,39 ± 1,-8 ± 1
C=C1OCCC1(S)C#N>>C=C1OCCC12SC2=N,68 ± 1,15 ± 1
C=C1OCCC1(S)C#N>>C=CC(S)(C#N)C(C)=O,71 ± 2,1 ± 1
C=C1OCCC1(S)C#N>>C=C1OCCC1=S.[C-]#[NH+],74 ± 1,34 ± 1
C=C1OCCC1(S)C#N>>C=C(OCC)C(=S)C#N,84 ± 1,13 ± 1
C=C(S)C[C@](C)(CC)[C@H](C)Cl>>CC[C@@](C)(CC(C)=S)[C@H](C)Cl,57 ± 1,-2 ± 1
C=C(S)C[C@](C)(CC)[C@H](C)Cl>>CC[C@@]1(C)C[C@@](C)(S)[C@@]1(C)Cl,61 ± 2,-1 ± 1
C=C(S)C[C@](C)(CC)[C@H](C)Cl>>C#CC[C@](C)(CC)[C@H](C)Cl.S,85 ± 1,32 ± 1
C=C(S)C[C@](C)(CC)[C@H](C)Cl>>CC[C@@]1([C@H](C)Cl)CC[C@@H](S)C1,104 ± 1,-16 ± 1
C=C(S)C[C@](C)(CC)[C@H](C)Cl>>C[C@H](Cl)[C@]1(C)C[C@@H](S)C[C@H]1C,105 ± 1,-17 ± 1
CC(=S)C(=S)C(N)CCCl>>C/C(S)=C1\SC1(N)CCCl,44 ± 2,2 ± 1
CC(=S)C(=S)C(N)CCCl>>C=C1S[C@]1(S)[C@H](N)CCCl,45 ± 1,11 ± 1
CC(=S)C(=S)C(N)CCCl>>CC(=S)/C(S)=C(\N)CCCl,53 ± 2,-12 ± 1
CC(=S)C(=S)C(N)CCCl>>C=C(S)C(=S)C(N)CCCl,59 ± 1,1 ± 1
CC(=S)C(=S)C(N)CCCl>>CC(=S)C(=S)C=N.CCCl,106 ± 1,21 ± 1
CN(C)/C=C/[O-]>>CN(C)/[C-]=C/O,55 ± 1,32 ± 1
CN(C)/C=C/[O-]>>[CH2-]/[N+](C)=C\C[O-],57 ± 1,42 ± 1
CN(C)/C=C/[O-]>>CN(C)/C=[C-]/O,66 ± 1,34 ± 1
CN(C)/C=C/[O-]>>[CH2-]N(C)/C=C/O,81 ± 1,43 ± 1
CN(C)/C=C/[O-]>>C=NC.[CH-]=CO,83 ± 1,45 ± 1
C=CC(O)N(C)C=O>>C/N=C/O.C=CC=O,27 ± 1,23 ± 1
C=CC(O)N(C)C=O>>C/N=C\O.C=CC=O,51 ± 1,26 ± 1
C=CC(O)N(C)C=O>>C/N=C/OC/C=C\O,54 ± 1,11 ± 1
C=CC(O)N(C)C=O>>C/C=C\O.CN=C=O,70 ± 1,10 ± 1
CC(S)C1=CN(O)N1>>CC(S)C(=N)/C=N/O,12 ± 1,-44 ± 1
CC(S)C1=CN(O)N1>>C[C@H]1S[C@]12CN(O)N2,44 ± 1,-6 ± 1
C[C@]1(O)C[C@H](NN)C(=N)[C@H]1F>>C[C@]1(O)CC(=N)C(=N)[C@H]1F.N,64 ± 1,-14 ± 1
C[C@]1(O)C[C@H](NN)C(=N)[C@H]1F>>C[C@]1(O)C[C@H]([N-]N)C(=[NH2+])[C@H]1F,71 ± 1,44 ± 2
C[C@]1(O)C[C@H](NN)C(=N)[C@H]1F>>C=C1C[C@H](NN)C(=N)[C@H]1F.O,77 ± 1,19 ± 1
C[C@]1(O)C[C@H](NN)C(=N)[C@H]1F>>C[C@](O)(C/C=N/N)[C@H](F)C=N,87 ± 2,8 ± 1
C[C@]1(O)C[C@H](NN)C(=N)[C@H]1F>>CC(=O)[C@H](F)C(=N)[C@H](C)NN,88 ± 1,6 ± 1
OCN1OCC=C1F>>C=O.FC1=NOCC1,39 ± 1,6 ± 1
OCN1OCC=C1F>>O=CC/C(F)=N/CO,45 ± 2,-45 ± 1
OCN1OCC=C1F>>O=CC/C(F)=N\CO,45 ± 2,-43 ± 1
C=CC/C=C\[O-]>>C=C[CH-]/C=C\O,28 ± 1,18 ± 1
C=CC/C=C\[O-]>>[CH-]=CC/C=C\O,54 ± 1,43 ± 1
C=CC/C=C\[O-]>>C=CC/C=[C-]\O,72 ± 1,41 ± 1
C=C(OC)OC(F)CC>>C/C=C\F.COC(C)=O,46 ± 1,-5 ± 1
C=C(OC)OC(F)CC>>C/C=C/F.COC(C)=O,49 ± 1,-4 ± 1
C=C(OC)OC(F)CC>>CCC(=O)OC(F)CC,74 ± 1,-36 ± 1
C=C(OC)OC(F)CC>>C=C=O.CCC(F)OC,75 ± 1,10 ± 1
C=C(OC)OC(F)CC>>C#COC.CCC(O)F,89 ± 1,43 ± 1
C=C(OC)OC(F)CC>>C=COC.CCC(=O)F,93 ± 1,-2 ± 1
C=C(OC)OC(F)CC>>CO[C@]1(C)CC[C@@H](F)O1,94 ± 1,-22 ± 1